Calculated barriers (electronic energies, gas phase; relative to separate molecules; closed-shell steps only; from a machine-learned potential)

Reactions of COCSC(=O)Cc1cccs1

| product | barrier (kJ/mol) | kind |
|---|---|---|
| COCS/C(O)=C\c1cccs1 | 284 ± 4 | [1,3] hydrogen shift |
| COCSC1=C[C@@H]2SC=C[C@@H]2O1 | 299 ± 4 |  |
| C.O=CSC(=O)Cc1cccs1 | 389 ± 9 | loss of methane |
| COCSC(=O)CC=C=CC=S | 450 ± 4 |  |

Reactions of CCO.CN(C)c1ccc[nH]1

| product | barrier (kJ/mol) | kind |
|---|---|---|
| CCOC1(N(C)C)CC=CN1 | 161 ± 3 | addition |
| CCOC1CC=C(N(C)C)N1 | 223 ± 3 | addition |
| CC[N+](C)(C)c1ccc[n-]1.O | 283 ± 3 |  |
| C[C@@H](O)[C@@H]1CC=C(N(C)C)N1 | 397 ± 3 | addition |

Reactions of C=CB(C)CC#CCC

| product | barrier (kJ/mol) | kind |
|---|---|---|
| C=C=C(CC)B(C)C=C | 58 ± 3 | [1,3] shift of a group |
| C#CCB(C)C=C.C=C | 474 ± 3 | loss of ethylene |

Reactions of FC(F)c1ccc[nH]1.c1cc[nH]c1

| product | barrier (kJ/mol) | kind |
|---|---|---|
| FC(F)[C@@]12NC=C[C@@H]1[C@H]1C=C[C@@H]2N1 | 158 ± 4 | [4+2] cycloaddition |
| FC(F)(c1ccc[nH]1)C1C=CCN1 | 274 ± 4 | addition |

Reactions of CC1=NNC(C)OC1

| product | barrier (kJ/mol) | kind |
|---|---|---|
| C=C(C)N=N.CC=O | 199 ± 2 | retro-[4+2] cycloaddition |
| C/C=N/N=C(/C)CO | 241 ± 2 |  |
| C=COCC(C)N=N | 292 ± 9 |  |
| C=COC/C(C)=N\N | 320 ± 2 |  |
| C.CC1=NN=COC1 | 390 ± 3 | loss of methane |

Reactions of CC(=O)c1ccc[nH]1.O=[N+]([O-])O

| product | barrier (kJ/mol) | kind |
|---|---|---|
| CC(=O)C1=C[C@@H]2ON(O)O[C@@H]2N1 | 164 ± 4 | [3+2] cycloaddition |
| CC(=O)[C@@]12NC=C[C@@H]1ON(O)O2 | 178 ± 4 | [3+2] cycloaddition |